Computed reactions, easiest found (electronic energies, gas phase; reactants and products apart)

CC1(Cl)CCCCC1

| product | barrier (kcal/mol) | reaction energy (kcal/mol) | kind |
|---|---|---|---|
| CC1=CCCCC1.Cl | 51 ± 1 | 21 ± 1 | loss of hydrogen chloride |
| C=C1CCCCC1.Cl | 52 ± 1 | 22 ± 1 | loss of hydrogen chloride |
| C[C@@H]1CCCC[C@@H]1Cl | 62 ± 1 | 2 ± 1 |  |
| CCCC/C=C(/C)Cl | 94 ± 2 | 22 ± 1 |  |

C[C@@H]1C[C@@H](OC=N)O[C@]1(C)P

| product | barrier (kcal/mol) | reaction energy (kcal/mol) | kind |
|---|---|---|---|
| CC(=P)[C@H](C)C[C@H](O)OC=N | 51 ± 1 | 5 ± 1 |  |
| C[C@@H]1CCO[C@]1(C)P.N=C=O | 65 ± 1 | 0 ± 1 | loss of isocyanic acid |
| C=C(P)[C@H](C)C[C@H](O)OC=N | 66 ± 1 | 10 ± 1 |  |
| CCCC(OC=N)OC(C)=P | 85 ± 1 | 14 ± 1 |  |

C=C(C)C1=C(C)CNC1

| product | barrier (kcal/mol) | reaction energy (kcal/mol) | kind |
|---|---|---|---|
| C=C1CNCC1=C(C)C | 40 ± 1 | 3 ± 1 | [1,5] hydrogen shift |
| CC1=CNCC1=C(C)C | 79 ± 1 | -5 ± 1 | [1,5] hydrogen shift |

CC(N)C#COC=C=S

| product | barrier (kcal/mol) | reaction energy (kcal/mol) | kind |
|---|---|---|---|
| C#CSC(=C=O)C(C)N | 16 ± 1 | -36 ± 1 | [3,3] sigmatropic shift |
| CC(N)=C=C=[O+]/C=C/[S-] | 46 ± 1 | 7 ± 1 | [1,6] hydrogen shift |

N[C@@H]1O[C@H]1OC=C=O

| product | barrier (kcal/mol) | reaction energy (kcal/mol) | kind |
|---|---|---|---|
| N[C@H]1[C@H]2OC(=O)[C@@H]1O2 | 16 ± 1 | -33 ± 1 |  |
| N=CC(O)OC=C=O | 25 ± 1 | -14 ± 1 |  |

N=CC(=O)CCO

| product | barrier (kcal/mol) | reaction energy (kcal/mol) | kind |
|---|---|---|---|
| C=C(O)C=N.C=O | 41 ± 1 | 24 ± 1 | loss of formaldehyde |
| NC1OCCC1=O | 50 ± 1 | -7 ± 1 |  |
| N=CC1(O)CCO1 | 54 ± 1 | 14 ± 1 |  |
| C=CC(=O)C=N.O | 55 ± 1 | 14 ± 1 | loss of water |
| N=C/C(O)=C/CO | 56 ± 1 | 8 ± 1 |  |
| C=CO.N=CC=O | 67 ± 1 | 28 ± 1 |  |
| N=C/C(O)=C\CO | 69 ± 1 | 10 ± 1 | [1,3] hydrogen shift |
| N=C=C(O)CCO | 73 ± 1 | 25 ± 1 | [1,3] hydrogen shift |
| C=O.CC(=O)C=N | 96 ± 1 | 20 ± 1 | loss of formaldehyde |

CC1=C(O)[C@@H]2C=C=C[C@H]1C2

| product | barrier (kcal/mol) | reaction energy (kcal/mol) | kind |
|---|---|---|---|
| C#CCC1CC=C(C)C1=O | 40 ± 1 | -37 ± 1 |  |
| C[C@@H]1[C@H]2C#C[C@@H]3[C@H](C2)[C@]13O | 65 ± 1 | 20 ± 1 |  |
| C[C@]12C(=O)[C@@H]3C=C[C@H]1[C@H]2C3 | 65 ± 2 | -59 ± 1 |  |
| C[C@@]12[C@@H]3C[C@@H](C#C[C@@H]31)[C@@H]2O | 71 ± 1 | 18 ± 1 |  |
| CC(=C=O)C1C=C=CCC1 | 83 ± 1 | 1 ± 1 |  |
| C=C1[C@H]2C=C[C@@H]3[C@H](C2)[C@]13O | 84 ± 2 | -41 ± 1 |  |

C=C/N=N\C(=N/C)SOC

| product | barrier (kcal/mol) | reaction energy (kcal/mol) | kind |
|---|---|---|---|
| C=CN/N=C(\N=C)SOC | 35 ± 1 | -13 ± 1 | [1,5] hydrogen shift |
| COSC1=NN=CCN1C | 39 ± 1 | -25 ± 1 | ring closure (ring of 6) |
| C=C/N=N\C(=S)NC.C=O | 45 ± 1 | -12 ± 1 | loss of formaldehyde |
| C=C=N/N=C(\NC)SOC | 45 ± 1 | -6 ± 1 | [1,5] hydrogen shift |

CC1CC12C=C2.SCC1SS1

| product | barrier (kcal/mol) | reaction energy (kcal/mol) | kind |
|---|---|---|---|
| C[C@@H]1C[C@]12C[C@@H]2SCC1SS1 | 32 ± 2 | -53 ± 1 | addition |

C=CCN(O)C#CC

| product | barrier (kcal/mol) | reaction energy (kcal/mol) | kind |
|---|---|---|---|
| C=CCC(C)=C=NO | 27 ± 1 | -20 ± 1 | [3,3] sigmatropic shift |
| C=CCN=C=C(C)O | 48 ± 2 | -42 ± 1 | [1,3] shift of a group |
| C=C=C=NCC=C.O | 64 ± 1 | -19 ± 1 | loss of water |
| CC#CN1CC(C)O1 | 68 ± 1 | 5 ± 1 |  |

[SiH3]NC1=C[C@@H]2C[C@H]1S2

| product | barrier (kcal/mol) | reaction energy (kcal/mol) | kind |
|---|---|---|---|
| [SiH3]N[C@]12C=CC[C@H]1S2 | 11 ± 1 | -21 ± 1 | [1,3] shift of a group |

C[Si]1([C@@H]2C[C@H]2O)CC1

| product | barrier (kcal/mol) | reaction energy (kcal/mol) | kind |
|---|---|---|---|
| C=CC(O)[Si]1(C)CC1 | 53 ± 2 | -2 ± 1 |  |
| C=C[Si@@H](C)[C@@H]1C[C@H]1O | 64 ± 1 | -8 ± 1 |  |
| C[Si]1(CCC=O)CC1 | 69 ± 1 | -16 ± 1 |  |
| CC(C=O)[Si]1(C)CC1 | 71 ± 1 | -18 ± 1 |  |
| C[Si]1(C2C=C2)CC1.O | 84 ± 1 | 41 ± 1 | loss of water |